Calculated reactions, lowest barriers found (electronic energies, gas phase; products apart; closed-shell steps only; machine-learned potential)

N#Cc1ccc(C/C(O)=N\O)cc1
1. N#Cc1ccc(CC(=O)NO)cc1; barrier 168 ± 4 kJ/mol; ΔE = -21 ± 4 kJ/mol
2. Cc1ccc(C#N)cc1.O=C=NO; barrier 387 ± 4 kJ/mol; ΔE = 97 ± 4 kJ/mol

O=C(O)/C(C[N+](=O)[O-])=N\O
1. C=C(N=O)C(=O)O.O=NO; barrier 262 ± 3 kJ/mol; ΔE = 141 ± 3 kJ/mol
2. O=NOC/C(=N/O)C(=O)O; barrier 277 ± 3 kJ/mol; ΔE = 20 ± 3 kJ/mol
3. O=C(O)C(/C=[N+](/[O-])O)=N\O; barrier 290 ± 3 kJ/mol; ΔE = 62 ± 3 kJ/mol
4. O=[N+]1C/C(=C(/[O-])O)N(O)O1; barrier 356 ± 9 kJ/mol; ΔE = 339 ± 9 kJ/mol

CSC/C=N\O
1. C=CNO.C=S; barrier 228 ± 2 kJ/mol; ΔE = 166 ± 2 kJ/mol
2. CSC/C=[NH+]\[O-]; barrier 245 ± 2 kJ/mol; ΔE = 41 ± 2 kJ/mol
3. CSC[C]NO; barrier 337 ± 2 kJ/mol; ΔE = 160 ± 2 kJ/mol
4. CSCC(=N)O; barrier 378 ± 2 kJ/mol; ΔE = -172 ± 2 kJ/mol

O=C(O)C/C(CCl)=N/O
1. C=C(CCl)NO.O=C=O; barrier 145 ± 3 kJ/mol; ΔE = 29 ± 3 kJ/mol
2. C=C(CC(=O)O)N=O.Cl; barrier 192 ± 3 kJ/mol; ΔE = 132 ± 3 kJ/mol
3. O=C(O)C/C(CCl)=[NH+]/[O-]; barrier 241 ± 3 kJ/mol; ΔE = 45 ± 3 kJ/mol
4. O=C(O)/C=C(\CCl)NO; barrier 253 ± 3 kJ/mol; ΔE = 36 ± 3 kJ/mol
5. ON1/C(=C/Cl)CC1(O)O; barrier 281 ± 3 kJ/mol; ΔE = 156 ± 3 kJ/mol
6. C/C(CCl)=N/O.O=C=O; barrier 319 ± 3 kJ/mol; ΔE = -25 ± 3 kJ/mol

OCC/C=N\O
1. C=CNO.C=O; barrier 217 ± 2 kJ/mol; ΔE = 136 ± 2 kJ/mol
2. [O-]/[NH+]=C\CCO; barrier 228 ± 2 kJ/mol; ΔE = 32 ± 2 kJ/mol
3. C=C/C=N\O.O; barrier 274 ± 2 kJ/mol; ΔE = 40 ± 2 kJ/mol
4. ONC1CCO1; barrier 302 ± 2 kJ/mol; ΔE = 75 ± 2 kJ/mol
5. OCC[C]NO; barrier 328 ± 2 kJ/mol; ΔE = 154 ± 2 kJ/mol
6. C=CN=O.CO; barrier 337 ± 2 kJ/mol; ΔE = 169 ± 2 kJ/mol
7. O=N/C=C\CO.[H][H]; barrier 340 ± 2 kJ/mol; ΔE = 212 ± 2 kJ/mol
8. N=C(O)CCO; barrier 371 ± 2 kJ/mol; ΔE = -174 ± 2 kJ/mol
9. C/C=N\O.C=O; barrier 389 ± 2 kJ/mol; ΔE = 76 ± 2 kJ/mol

O/N=C/CCc1ccccc1
1. N#CCCc1ccccc1.O; barrier 253 ± 3 kJ/mol; ΔE = -136 ± 3 kJ/mol